Loss of hydrogen chloride, calculated barrier and reaction energy (electronic energies, gas phase; products apart; closed-shell steps only; ±3 kJ/mol)

(barrier, reaction energy; kJ/mol)
CC(N)(Cl)/C(C#N)=C/O | CC(=N)/C(C#N)=C/O.Cl | 94 | 52
N[C@@]1(Cl)CN[Si@H](F)C[C@H]1O | Cl.NC1=C(O)C[SiH](F)NC1 | 133 | 74
C[C@@H]1CC[C@@H](Cl)C1 | CC1C=CCC1.Cl | 236 | 77
CCC(Cl)CN(C)CN | CC/C=C/N(C)CN.Cl | 234 | 68
CSCCNCCl | C=NCCSC.Cl | 104 | 76
O=C1CONC/C1=C(/O)Cl | Cl.O=C=C1CNOCC1=O | 247 | 79
N=C=C/C(Cl)=C/Br | Cl.N#CC=C=CBr | 210 | 32
C[C@@H](C#CON)[C@@H](N)Cl | CC(C#CON)C=N.Cl | 114 | 80
CC1=N[C@@H](C=O)O[C@]1(F)Cl | Cc1nc(C=O)oc1F.Cl | 170 | 29
CCC(Cl)(SC)S[SiH2]N | C/C=C(/SC)S[SiH2]N.Cl | 116 | 56